[1,2] shift of a group, calculated barrier and reaction energy (gas phase, electronic energies; closed-shell steps only; machine-learned potential)

barrier, reaction energy in eV
CSC(C)(Cl)BO → C/[S+]=C(/C)[BH-](O)Cl: 0.42 ± 0.02, +0.37 ± 0.02
C[C@H]1CO[C@H]1P → CC1COC=[PH2]1: 2.78 ± 0.09, +1.36 ± 0.02
C=CC(N/C=C/c1ccc(C(F)(F)F)cc1)[N+](=O)[O-] → C=CC(N/C=C/c1ccc(C(F)(F)F)cc1)ON=O: 1.62 ± 0.06, +0.06 ± 0.06
CC(C)C(O)N=S → CC(C)/[N+]([S-])=C/O: 1.44 ± 0.09, -0.97 ± 0.09
CCN(C)OC(F)C(C)(C)O → CC[N+](C)([O-])C(F)C(C)(C)O: 3.07 ± 0.03, +0.64 ± 0.03
C=C1CC(=O)[C@H](C)[C@@H](Br)PN1 → C=C1CC(=O)C(C)C=[PH](Br)N1: 2.26 ± 0.09, +0.45 ± 0.03
C=CNC(C=C)[N+](=O)[O-] → C=CNC(C=C)ON=O: 1.53 ± 0.03, +0.07 ± 0.03
C=NCCC#CC(C)PCF → C=NCCC#CC(C)[PH](=C)F: 2.65 ± 0.03, -0.26 ± 0.03
C[C@H]1CN=C([C@@H](S)Br)[C@H]1F → CC1CN=C([CH-][SH+]Br)C1F: 1.64 ± 0.09, +0.93 ± 0.03
C=CC(N/C=C/C(F)(F)F)[N+](=O)[O-] → C=CC(N/C=C/C(F)(F)F)ON=O: 1.75 ± 0.04, -0.02 ± 0.04
C=CC(N/C=C/B(O)O)[N+](=O)[O-] → C=CC(N/C=C/B(O)O)ON=O: 1.72 ± 0.04, +0.14 ± 0.04
CSC([O-])C(F)F → CSO[CH-]C(F)F: 3.11 ± 0.02, +2.36 ± 0.02